Calculated reactions (gas phase, electronic energies; products apart; machine-learned potential, ±3 kJ/mol)

CCC[C:1](C=S)([OH:2])[NH:3]SCC → CCC[C:1](C=S)=[O:2].CCS[NH2:3] (fragmentation): broken C1–N3, O2–H4; formed N3–H4; barrier 185 kJ/mol; ΔE 52 kJ/mol

CCCC(NSCC)([OH:1])[CH:2]=[S:3] → CCC[C@@]1(NSCC)[O:1][C@@H:2]1[SH:3] (rearrangement): broken O1–H4; formed O1–C2, S3–H4; barrier 224 kJ/mol; ΔE 47 kJ/mol

CCC[C:1](C=S)([OH:2])[NH:3]SCC → CCC/[C:1](C=S)=[N:3]\SCC.[OH2:2] (loss of water): broken C1–O2, N3–H4; formed O2–H4; barrier 256 kJ/mol; ΔE 9 kJ/mol

CCCC(O)([CH:1]=S)[NH:2]SCC → CCCC(O)([C-:1]=S)[NH2+:2]SCC ([1,3] hydrogen shift): broken C1–H3; formed N2–H3; barrier 265 kJ/mol; ΔE 248 kJ/mol

CCSN[C:2](C=S)([CH2:1]CC)[OH:3] → CCSN/[C:2](C=S)=[CH:1]\CC.[OH2:3] (loss of water): broken C1–H4, C2–O3; formed O3–H4; barrier 336 kJ/mol; ΔE 39 kJ/mol